Loss of acetaldehyde, calculated (electronic energies, gas phase; products apart; closed-shell steps only; from a machine-learned potential, ±0.5 kcal/mol)

(barrier, reaction energy; kcal/mol)
- C=C=NCC(C)O → C=CN=C.CC=O: 54.3, 11.9
- CCC(=C=NC)C(C)O → CC=O.CCC#CNC: 46.6, 28.6
- C=C1CC1(O)OCC → CC1=C(O)C1.CC=O: 59.5, 18.5
- CC(O)P(C)C=O → C/P=C/O.CC=O: 29.2, 20.6